Computed reactions, easiest found (electronic energies, gas phase; reactants and products apart; closed-shell steps only; from a machine-learned potential)

{
 "reactant": "C[C@@H]1CNO[C@H]1P",
 "reactions_kj_mol": [
  {
   "product": "CC(C=P)CNO",
   "barrier": 201,
   "reaction_energy": 33,
   "error": 2
  },
  {
   "product": "C=N.CC(P)C=O",
   "barrier": 222,
   "reaction_energy": -53,
   "error": 2
  }
 ]
}

{
 "reactant": "O/N=C/C1CC1",
 "reactions_kj_mol": [
  {
   "product": "ON1C=CCC1",
   "barrier": 219,
   "reaction_energy": -32,
   "error": 9,
   "type": "[1,3] shift of a group"
  },
  {
   "product": "[O-]/[NH+]=C/C1CC1",
   "barrier": 240,
   "reaction_energy": 50,
   "error": 2,
   "type": "[1,2] hydrogen shift"
  },
  {
   "product": "N#CC1CC1.O",
   "barrier": 250,
   "reaction_energy": -135,
   "error": 2,
   "type": "loss of water"
  },
  {
   "product": "ONC=C1CC1",
   "barrier": 320,
   "reaction_energy": 100,
   "error": 2,
   "type": "[1,3] hydrogen shift"
  },
  {
   "product": "CC/C=C/N=O",
   "barrier": 377,
   "reaction_energy": 20,
   "error": 2
  }
 ]
}

{
 "reactant": "CCON1SCCCC1F",
 "reactions_kj_mol": [
  {
   "product": "CCOS1=NC(F)CCC1",
   "barrier": 186,
   "reaction_energy": -35,
   "error": 9,
   "type": "[1,2] shift of a group"
  },
  {
   "product": "CCOC1(F)CCCSN1",
   "barrier": 365,
   "reaction_energy": -172,
   "error": 3
  }
 ]
}

{
 "reactant": "C=C/C=C/OC.O=C1C=C(CO)C(=O)O1",
 "reactions_kj_mol": [
  {
   "product": "CO/C=C/[C@@H](C)[C@H]1C(=O)OC(=O)/C1=C\\O",
   "barrier": 134,
   "reaction_energy": -126,
   "error": 3,
   "type": "addition"
  }
 ]
}

{
 "reactant": "CC(C)C1=CC(=O)OC1=O.NO",
 "reactions_kj_mol": [
  {
   "product": "CC(C)C1=CC(O)(NO)OC1=O",
   "barrier": 133,
   "reaction_energy": -27,
   "error": 4,
   "type": "addition"
  },
  {
   "product": "CC(C)C1=CC(O)(ON)OC1=O",
   "barrier": 175,
   "reaction_energy": -32,
   "error": 4,
   "type": "addition"
  },
  {
   "product": "CC(C)[C@@H]1C(=O)OC(=O)[C@H]1ON",
   "barrier": 216,
   "reaction_energy": -42,
   "error": 4,
   "type": "addition"
  },
  {
   "product": "CC(C)[C@@H]1C(=O)OC(=O)[C@H]1NO",
   "barrier": 322,
   "reaction_energy": -65,
   "error": 4,
   "type": "addition"
  }
 ]
}

{
 "reactant": "O=C1C=CC(=O)O1.c1ccncc1",
 "reactions_kj_mol": [
  {
   "product": "O=C1OC(=O)[C@@H]2[C@H]1[C@@H]1C=C[C@H]2N=C1",
   "barrier": 96,
   "reaction_energy": -31,
   "error": 4,
   "type": "[4+2] cycloaddition"
  }
 ]
}

{
 "reactant": "C=P.C[Si](C)(C)C1=CC(=O)OC1=O",
 "reactions_kj_mol": [
  {
   "product": "C=P[C@@H]1C(=O)OC(=O)[C@H]1[Si](C)(C)C",
   "barrier": 96,
   "reaction_energy": -108,
   "error": 4,
   "type": "addition"
  },
  {
   "product": "C[Si](C)(C)C12C=C(OPC1)OC2=O",
   "barrier": 171,
   "reaction_energy": 95,
   "error": 4,
   "type": "[4+2] cycloaddition"
  },
  {
   "product": "C[Si](C)(C)C1=C2OCPC1C(=O)O2",
   "barrier": 175,
   "reaction_energy": 143,
   "error": 4,
   "type": "[4+2] cycloaddition"
  },
  {
   "product": "C[Si](C)(C)C1=CC(=O)CPOC1=O",
   "barrier": 178,
   "reaction_energy": -100,
   "error": 4
  },
  {
   "product": "C[Si](C)(C)C12C=C(OCP1)OC2=O",
   "barrier": 189,
   "reaction_energy": 139,
   "error": 4,
   "type": "[4+2] cycloaddition"
  },
  {
   "product": "C=POC(=O)/C=C(\\C=O)[Si](C)(C)C",
   "barrier": 204,
   "reaction_energy": -24,
   "error": 4
  }
 ]
}

{
 "reactant": "CO/C=N/O",
 "reactions_kj_mol": [
  {
   "product": "CN(O)C=O",
   "barrier": 248,
   "reaction_energy": -59,
   "error": 2,
   "type": "[1,3] shift of a group"
  },
  {
   "product": "COC#N.O",
   "barrier": 273,
   "reaction_energy": -78,
   "error": 1,
   "type": "loss of water"
  },
  {
   "product": "COCN=O",
   "barrier": 339,
   "reaction_energy": 89,
   "error": 2,
   "type": "[1,3] hydrogen shift"
  }
 ]
}